Computed activation energies (gas phase, electronic energies; relative to separate molecules; ±0.04 eV)

reaction, barrier (eV)
Nc1ccsc1.S=C1CNN1S -> S=C(CNNS)Nc1ccsc1 | 1.34
Nc1ccsc1.S=C1CNN1S -> NC1(SC2=CNN2S)C=CSC1 | 1.52